Loss of ethanol: 4 computed examples (gas phase, electronic energies; products apart; closed-shell steps only; from a machine-learned potential, ±2 kJ/mol)

barrier, reaction energy in kJ/mol
CCOC(O)(O)CN | CCO.NCC(=O)O | 182 | 16
CCOC(CC)CBr | CC/C=C\Br.CCO | 292 | 80
CCOC(CC)CBr | C/C=C\CBr.CCO | 306 | 75
CCO/C(C)=C(\C)CN | C=C=C(C)CN.CCO | 320 | 123